Computed reactions, easiest found (electronic energies, gas phase)

**CN(C)/C=C/C1CO1**

| product | barrier (kJ/mol) | reaction energy (kJ/mol) |
|---|---|---|
| CN(C)C1C=CCO1 | 145 ± 2 | -86 ± 2 |
| CN(C)C/C=C\C=O | 170 ± 2 | -70 ± 2 |
| CN(C)/C=C/CC=O | 172 ± 2 | -88 ± 2 |
| CN(C)C1C=COC1 | 236 ± 3 | -72 ± 2 |
| CC(=O)/C=C/N(C)C | 266 ± 9 | -144 ± 2 |
| CN(C)/C=C/C1[CH-][OH+]1 | 299 ± 2 | 264 ± 2 |